Calculated barriers (electronic energies, gas phase; relative to separate molecules; ±0.7 kcal/mol)

{"reactant": "C=C=CCCO.C=[N+](C)[O-]", "reactions_kcal_mol": [{"product": "CN1CC/C(=C\\CCO)O1", "barrier": 14.5, "type": "[3+2] cycloaddition"}, {"product": "CN1C/C(=C\\CCO)CO1", "barrier": 16.5, "type": "[3+2] cycloaddition"}, {"product": "C=C1ON(C)CC1CCO", "barrier": 17.8, "type": "[3+2] cycloaddition"}]}